Loss of ammonia, calculated (gas phase, no zero-point energy; products apart; closed-shell steps only)

(reaction energy; kcal/mol)
- CCC(N)(O)C(C)(N)N → CCC(N)(O)C(C)=N.N: 10.7 ± 0.6
- N[C@]1(O)[SiH2]C[C@H]2CSC1=N2 → N.O=C1[SiH2]CC2CSC1=N2: 15.1 ± 0.7
- N[C@H]1C(=C=S)SN[C@@]1(N)O → N.NC1C(=C=S)SN=C1O: 7.7 ± 0.7
- CO/C(=C(/C)Br)C(C)N → C=C(Br)/C(=C/C)OC.N: 12.6 ± 0.6
- CB(CCN)C(C)=O → C=CB(C)C(C)=O.N: 11.4 ± 0.6
- CC(CN)CCN → C=C(C)CCN.N: 11.0 ± 0.5
- CS[C@](N)(F)[C@@](N)(O)C(C)=S → CSC(N)(F)C(=O)C(C)=S.N: 15.7 ± 0.8
- CC(C)SC(C)N → C=CSC(C)C.N: 16.7 ± 0.5
- NNCON → N.N=CON: -19.5 ± 0.3
- CC(CN)CCN → C=CC(C)CN.N: 12.8 ± 0.5
- CO[C@H](C)[C@@H](C)C(C)(C)N → C=C(C)[C@H](C)[C@@H](C)OC.N: 14.3 ± 0.7
- NC/C=C/CCl → C=C/C=C/Cl.N: 11.5 ± 0.4